Lowest calculated barriers found (gas phase, electronic energies; products apart, ions in contact; closed-shell steps only)

Start: C=CC1OCC=C1SCC
  C=C.C=CC1OCCC1=S   activation energy 47.5 ± 0.7 kcal/mol; reaction energy 23.4 ± 0.7 kcal/mol
  CCS[C@]12C=CO[C@H]1[C@H]2C   activation energy 48.3 ± 0.7 kcal/mol; reaction energy 3.1 ± 0.7 kcal/mol
  C=C.CCSc1ccoc1   activation energy 60.0 ± 0.7 kcal/mol; reaction energy 7.2 ± 0.7 kcal/mol
  CCS[C@]12[C@@H]3CO[C@H]1[C@H]2C3   activation energy 60.4 ± 0.7 kcal/mol; reaction energy 13.0 ± 0.7 kcal/mol

Start: C[C@]1(Cl)[C@H]2C(=O)[C@]21Cl
  CC1=CC(=O)C1(Cl)Cl   activation energy 23.0 ± 0.6 kcal/mol; reaction energy -24.9 ± 0.6 kcal/mol

Start: C[C@H]1C[C@H](Br)C=C1OC=S
  Br.CC1=C(OC=S)C=CC1   activation energy 33.1 ± 0.7 kcal/mol; reaction energy 16.7 ± 0.7 kcal/mol
  C[C@H]1CC=C[C@@]1(Br)OC=S   activation energy 34.1 ± 0.7 kcal/mol; reaction energy 2.2 ± 0.7 kcal/mol
  C[C@H]1C[C@H](Br)[C@H](C=S)C1=O   activation energy 50.9 ± 0.7 kcal/mol; reaction energy -9.8 ± 0.7 kcal/mol
  CC1=C2OCS[C@H]2[C@@H](Br)C1   activation energy 62.9 ± 0.7 kcal/mol; reaction energy -2.9 ± 0.7 kcal/mol
  C.S=COC1=CCC(Br)=C1   activation energy 85.2 ± 0.7 kcal/mol; reaction energy 22.3 ± 0.7 kcal/mol

Start: C=C(/C=N/N)C(C)O
  C=C(C#N)C(C)O.N   activation energy 62.2 ± 0.6 kcal/mol; reaction energy -15.3 ± 0.6 kcal/mol
  C=C(CN=N)C(C)O   activation energy 73.9 ± 0.6 kcal/mol; reaction energy 10.5 ± 0.6 kcal/mol
  C/C(=C/N=N)C(C)O   activation energy 84.8 ± 0.6 kcal/mol; reaction energy 4.5 ± 0.6 kcal/mol
  C=C/C=N/N.CC=O   activation energy 90.9 ± 0.6 kcal/mol; reaction energy 16.6 ± 0.6 kcal/mol

Start: CSC1(C#N)CN1
  C=S.N=C=C1CN1   activation energy 65.5 ± 0.5 kcal/mol; reaction energy 66.1 ± 0.5 kcal/mol
  C/N=C(\C#N)SC   activation energy 68.2 ± 0.5 kcal/mol; reaction energy -14.4 ± 0.5 kcal/mol
  C=[S+][C-](C#N)CN   activation energy 74.0 ± 2.1 kcal/mol; reaction energy 14.8 ± 0.5 kcal/mol
  C[S-].N#CC1=[NH+]C1   activation energy 74.6 ± 2.1 kcal/mol; reaction energy 71.9 ± 2.1 kcal/mol
  CNCC(=S)C#N   activation energy 78.4 ± 2.1 kcal/mol; reaction energy -5.3 ± 0.5 kcal/mol
  [C]1NCSC12CN2   activation energy 78.8 ± 0.5 kcal/mol; reaction energy 31.6 ± 0.5 kcal/mol

Start: CC/C(NC)=C(\C)OC
  C.C=C(NC)C(=C)OC   activation energy 78.4 ± 2.1 kcal/mol; reaction energy 13.4 ± 0.6 kcal/mol